Isomers, calculated energies in kcal/mol (gas phase, no zero-point energy; best shapes found; ±0.6 kcal/mol)

C=[N+]([O-])O[SiH2]P(C)C  0.0
CP(C)[SiH2]C[N+](=O)[O-]  7.9
CP12(C)ON(C[SiH2]1)O2  13.4
CP(C)[SiH2]CON=O  13.8
CP(C)[SiH2]/C=[N+](/[O-])O  19.2

---

NCC1=CCNCC1  0.0
C=C/C(=C\CN)CN  14.6
C=NCCC(=C)CN  17.6

---

[SiH3][SiH2]Cc1ccccc1  0.0
C1=CC2[SiH2][SiH2]CC2=CC1  12.9
C1=C[C@H]2C[SiH2][SiH2][C@@H]2C=C1  17.3
C=C1C=CC([SiH2][SiH3])C=C1  27.1
[SiH3][SiH2]C=C1C=CCC=C1  27.4
C1=CC2C=C(C1)C[SiH2][SiH2]2  36.4
C1=C[C@@H]2C=C[C@@H]1C[SiH2][SiH2]2  65.5

---

CC(=O)[SiH2]Cc1ccc(C#N)cc1  0.0
C=C1C=CC(C#N)([SiH2]C(C)=O)C=C1  31.9
C[C@]12O[C@@H]3C=C(C#N)[C@H]1C=C3C[SiH2]2  62.3